Isomers by computed energy, eV (electronic energies, gas phase; best shapes found; from a machine-learned potential, ±0.03 eV)

| isomer | energy |
|---|---|
| C[C@H]1CO[C@H]2S[C@@H]12 | 0.00 |
| C[C@]12COC[C@H]1S2 | 0.04 |
| CC1=COCC1S | 0.07 |
| CC1COCC1=S | 0.08 |
| CC1(S)C=COC1 | 0.11 |
| CC1=C(S)COC1 | 0.13 |
| C1OC[C@H]2SC[C@@H]12 | 0.19 |
| C=C1COCC1S | 0.37 |
| C[C@]12CO[C@H](C1)S2 | 0.45 |

| isomer | energy |
|---|---|
| C=CBC(OC)=C(N)N | 0.00 |
| C=CBC(OC)C(=N)N | 0.31 |
| COC(B1CC1)=C(N)N | 0.41 |
| C/C=[BH-]/C(=[O+]\C)C(=N)N | 1.02 |
| COC1(C(N)=[NH2+])[BH-]=CC1 | 1.29 |
| C=C/[BH-]=C(\OC)C(=N)[NH3+] | 1.38 |
| C=C/[BH-]=C(/OC)C(=N)[NH3+] | 1.59 |

| isomer | energy |
|---|---|
| C=C=C1C[C@H](O)O[C@@]1(C)F | 0.00 |
| C=C=C(CC=O)C(C)(O)F | 0.32 |
| C=C1C([C@](C)(O)F)=C[C@@H]1O | 0.43 |
| C=C=C(/C=C/O)C(C)(O)F | 0.53 |
| C=C[C@]1(/C=C/O)O[C@@]1(C)F | 0.68 |
| CC1=C([C@](C)(O)F)[C@@H]1C=O | 0.79 |
| C=C[C@]1(/C=C/O)C[C@]1(O)F | 0.80 |

| isomer | energy |
|---|---|
| C[C@H]1CC(C)(C)N2C[C@@H]12 | 0.00 |
| C/C=C/C(C)(C)/N=C/C | 0.10 |
| C/C=C/C(C)(C)N1CC1 | 0.98 |
| C/C=[C-]/C(C)(C)[NH+]1CC1 | 3.79 |